Computed reactions, easiest found (electronic energies, gas phase; products apart; closed-shell steps only)

product, barrier, reaction energy (kJ/mol)

CCC(N)(CC)SC(C)[SiH3]
CCC1(CC)N[SiH2]C(C)S1.[H][H]	207 ± 3	-14 ± 3
CC[SiH2]SC(N)(CC)CC	294 ± 3	-106 ± 3
CC.CCC(=N)SC(C)[SiH3]	424 ± 3	49 ± 3

* * *

CC[C@H]1C[C@@H](P)[C@@H]1C
CCC(CC)CC=P	275 ± 9	-2 ± 2
C/C=C/CC.C=CP	282 ± 9	97 ± 2
CC[C@@H](C)[C@@H](C)C=P	313 ± 2	-7 ± 2
CCC1CC=C1C.P	318 ± 2	115 ± 2

* * *

CCCC(CO)SCC
C=C(CCC)SCC.O	309 ± 3	53 ± 3
C=C.CCCC(S)CO	317 ± 3	104 ± 3
C=O.CCCCSCC	390 ± 3	88 ± 3

* * *

CP1CCC(=N)OC1
CP(CO)CCC#N	242 ± 2	10 ± 2
C=P1(C)CCC(=N)O1	242 ± 2	-15 ± 2
CP1CC=C(N)OC1	276 ± 2	26 ± 2
CP(CO)CC=C=N	336 ± 2	122 ± 2
CP(C=O)CCC=N	345 ± 2	56 ± 2
CCP(C)COC#N	434 ± 2	72 ± 2